Calculated reactions, lowest barriers found (gas phase, electronic energies; reactants and products apart)

reaction, barrier, reaction energy (kcal/mol)
CC(=N)C(=C(C)C)C(N)N>>CC(=N)C(C=N)=C(C)C.N,52 ± 1,10 ± 1
CC(=N)C(=C(C)C)C(N)N>>CC(C)C1(C(N)N)CC1=N,73 ± 2,21 ± 1
CC(=N)C(=C(C)C)C(N)N>>C.CC(C)=C(C#N)C(N)N,100 ± 1,0 ± 1
CC1=CCC1S.COn1oc(S)nc1=S>>COn1oc(=S)n([C@@H]2C[C@@H](S)[C@H]2C)c1=S,18 ± 1,-37 ± 1
CC1=CCC1S.COn1oc(S)nc1=S>>C=C1[C@@H](S[C@H]2N=C(S)ON2OC)C[C@@H]1S,32 ± 1,-14 ± 1
CC1=CCC1S.COn1oc(S)nc1=S>>C=C1[C@@H](S)C[C@@H]1N1C(=S)N(OC)O[C@@H]1S,48 ± 1,-11 ± 1
CC#COC(C)(CN)CBr>>C=C(CN)CBr.CC=C=O,31 ± 1,-9 ± 1
CC#COC(C)(CN)CBr>>C/C(=C/Br)CN.CC=C=O,35 ± 1,-8 ± 1
CC#COC(C)(CN)CBr>>C/C(=C/N)CBr.CC#CO,60 ± 1,13 ± 1
CC#COC(C)(CN)CBr>>C/C=C1\NCC(C)(CBr)O1,68 ± 2,-41 ± 1